Calculated relative energies of isomers, kJ/mol (gas phase, no zero-point energy; best shapes found)

isomer,energy
CO[C@@](C)(F)[C@H](C)C=O,0
CO[C@@H](C)[C@@](C)(F)C=O,37 ± 3
CO[C@](C)(C=O)[C@@H](C)F,43 ± 3

---

isomer,energy
C=C(C(C)=C=O)C(CC)NC,0
CC#CCC(=O)C(CC)NC,52 ± 3
C=C(OC#CC)C(CC)NC,164 ± 3

---

isomer,energy
C=C/C=C(\O)C(=S)/C=C/C,0
CC1CC=C=C(O)C(=S)C1,63 ± 3
C[C@H]1CC=C=C2O[C@]2(S)C1,237 ± 3

---

isomer,energy
C[C@H]1C[C@H]2O[C@@H]1C(S)=C[C@H]2C,0
CC[C@H]1C[C@H](C)[C@@H](C=C=S)O1,84 ± 3
CC[C@H]1C[C@H](C)[C@@H](C#CS)O1,145 ± 3
C=CCC(CC)OC=C=CS,221 ± 3

---

isomer,energy
NCC(CCl)C(=C=S)CO,0
OCS/C=C1/NCC1CCl,18 ± 3
NCC(C#CSCO)CCl,43 ± 3

---

isomer,energy
[C-]#[N+]SC/C=C\SC,0
C/[S+]=C/C1=CCS[N-]1,59 ± 9
CS[C@H]1C2=NSC[C@H]21,75 ± 2
C/[S+]=C1\[C@@H]2CS[N-][C@H]12,129 ± 9